Loss of hydrogen chloride, calculated (electronic energies, gas phase; products apart; closed-shell steps only; ±0.6 kcal/mol)

barrier, reaction energy in kcal/mol
CC(C)C(N)CCl | C=C(N)C(C)C.Cl | 59 | 13
CCO/C(OC)=C(/C)Cl | C=C=C(OC)OCC.Cl | 77 | 34
CC1=C(C(=O)Cl)C1F | CC1=C(F)C1=C=O.Cl | 65 | 54
C#CCC(Cl)(CCC)OC | C#C/C=C(/CCC)OC.Cl | 35 | 18
C=C1CC(Cl)CCS1 | C=C1C=CCCS1.Cl | 54 | 16
CN(C)SC#CC(Cl)NF | CN(C)SC#C/C=N\F.Cl | 27 | 5